Calculated relative energies of isomers, kJ/mol (gas phase, electronic energies; best shapes found; ±2 kJ/mol)

C=CNSC(C)=O  0
CC(=S)OCC=N  9
CC12OCCN1S2  43
C=C1OCCNS1  62
C#CSNCCO  168
C=C1O[CH-]C[NH2+]S1  371

C=C1CC2NCN=C2O1  0
C=NC1OC(=C)C=C1N  11
C=NC1=C(N)CC(=C)O1  29
C=C1C=C2NCNC2O1  32
C=NC1OC(=C)CC1=N  40
C=NC(C#N)OC(=C)C  65